Calculated reactions, lowest barriers found (gas phase, electronic energies; reactants and products apart; closed-shell steps only; from a machine-learned potential)

reaction, barrier, reaction energy (eV)
C=C(O)C#CC(N)CCC >> CCCC(N)C#CC(C)=O  2.61 ± 0.03  -0.45 ± 0.03
C=C(O)C#CC(N)CCC >> C=C1O/C1=C/C(N)CCC  3.04 ± 0.03  0.78 ± 0.03
C=C(O)C#CC(N)CCC >> C=C(O)C#C/C=C/CC.N  3.26 ± 0.03  0.50 ± 0.03
C=C(O)C#CC(N)CCC >> C=C(O)/C=C1/NC1CCC  4.08 ± 0.03  0.13 ± 0.03
O=C(Cl)CC(O)(S)OS >> Cl.O=C1CC(O)(S)OS1  1.02 ± 0.03  -0.01 ± 0.03
O=C(Cl)CC(O)(S)OS >> O=C(Cl)CC(O)=S.OS  1.67 ± 0.03  0.35 ± 0.03
O=C(Cl)CC(O)(S)OS >> Cl.O=C1CC(O)(OS)S1  1.69 ± 0.03  0.40 ± 0.03
O=C(Cl)CC(O)(S)OS >> O=C(Cl)CC(=O)OS.S  1.86 ± 0.03  0.05 ± 0.03
O=C(Cl)CC(O)(S)OS >> C=C(O)Cl.O=C(S)OS  1.89 ± 0.03  0.86 ± 0.03
O=C(Cl)CC(O)(S)OS >> O=CCC(O)(S)OSCl  2.25 ± 0.03  0.45 ± 0.03
N#CC1(SC=N)CCN1 >> N#CC1=NCC1.NC=S  1.01 ± 0.03  0.38 ± 0.03
N#CC1(SC=N)CCN1 >> N#CC1(NC=S)CCN1  1.94 ± 0.03  -0.30 ± 0.03
N#CC1(SC=N)CCN1 >> N=C=C1CCN1.N=C=S  2.34 ± 0.03  1.41 ± 0.03
N#CC1(SC=N)CCN1 >> N=C1N=CSC12CCN2  2.35 ± 0.03  -0.53 ± 0.03
N#CC1(SC=N)CCN1 >> C=C(C#N)SC=N.C=N  2.79 ± 0.09  0.75 ± 0.03
N#CC1(SC=N)CCN1 >> N#CC(=N)CCNC=S  3.40 ± 0.03  -1.05 ± 0.03
C=CC(N)OCl.CC(C=N)ON >> C[C@@H](C=N)ON[C@H](C)[C@H](N)OCl  2.36 ± 0.04  -1.08 ± 0.04
CCC(/C=C(/C)F)=C\Br >> CCC1=C[C@@](C)(F)[C@H]1Br  1.94 ± 0.03  0.24 ± 0.03
CCC(/C=C(/C)F)=C\Br >> C=C(F)/C=C(/CC)CBr  3.07 ± 0.03  0.08 ± 0.03
CCC(/C=C(/C)F)=C\Br >> C=C=C/C(=C/Br)CC.F  3.24 ± 0.03  1.16 ± 0.03
CCC(/C=C(/C)F)=C\Br >> CC1(F)CC/C(=C\Br)C1  4.24 ± 0.03  -0.73 ± 0.03
C=C[Si]1(C(C)=S)CCC1 >> C=C[Si@@]12CCC[C@]1(C)S2  1.75 ± 0.03  -1.26 ± 0.03
C=C[Si]1(C(C)=S)CCC1 >> C=C[Si]1(C(=C)S)CCC1  2.55 ± 0.03  0.02 ± 0.03
C=C[Si]1(C(C)=S)CCC1 >> C=C1SCC[Si]12CCC2  2.68 ± 0.03  -0.76 ± 0.03
C=C[Si]1(C(C)=S)CCC1 >> C=C[Si]1(C)CCCC1=S  3.21 ± 0.03  -0.84 ± 0.03
CC=C=C(ON)C(C)CP >> CCC#CC(C)CP.N=O  2.09 ± 0.03  1.11 ± 0.09
CC=C=C(ON)C(C)CP >> C/C=C/P.CCC#CON  2.71 ± 0.03  1.60 ± 0.03
CO[C@@H]1CO[C@@]1(C)C(C)=O >> C=C(C(C)=O)C(CO)OC  2.71 ± 0.02  -0.32 ± 0.02
CO[C@@H]1CO[C@@]1(C)C(C)=O >> C=COC.CC(=O)C(C)=O  2.99 ± 0.02  0.14 ± 0.02
CO[C@@H]1CO[C@@]1(C)C(C)=O >> CO[C@H](C=O)[C@]1(C)O[C@H]1C  3.46 ± 0.02  0.33 ± 0.02